Computed barriers for different R in [R]CC(=O)C(=O)O (gas phase, no zero-point energy; products apart; closed-shell steps only; lowest routes found; from a machine-learned potential)

R = fluoromethyl: O=C(O)C(=O)CCF → CCF.O=C=O.[C-]#[O+]

| R | barrier (kcal/mol) | reaction energy (kcal/mol) |
|---|---|---|
| trifluoromethyl | 65.5 ± 0.7 | -12.6 ± 0.7 |
| fluoromethyl | 67.5 ± 0.6 | -8.2 ± 0.6 |
| isopropyl | 68.6 ± 0.4 | -4.6 ± 0.4 |
| 2-oxopropyl | 69.0 ± 0.5 | -5.1 ± 0.4 |
| ethyl | 69.0 ± 0.4 | -4.4 ± 0.3 |
| tert-butyl | 69.2 ± 0.5 | -5.9 ± 0.4 |